Lowest calculated barriers found (electronic energies, gas phase; relative to separate molecules; from a machine-learned potential, ±0.8 kcal/mol)

{
 "reactant": "C#CCC=O.Nc1ccccc1",
 "reactions_kcal_mol": [
  {
   "product": "N[C@@]12C=C[C@@H](C=C1)C=C2CC=O",
   "barrier": 37.8,
   "reaction_energy": -3.6,
   "type": "[4+2] cycloaddition"
  },
  {
   "product": "C=C(CC=O)C1C=CC=CC1=N",
   "barrier": 44.1,
   "reaction_energy": -10.3,
   "type": "addition"
  },
  {
   "product": "NC1=CC=CCC1C=C=CC=O",
   "barrier": 49.9,
   "reaction_energy": 1.8,
   "type": "addition"
  },
  {
   "product": "C#CCC(=O)C1(N)C=CCC=C1",
   "barrier": 54.2,
   "reaction_energy": 9.7,
   "type": "addition"
  }
 ]
}